Computed reactions, easiest found (gas phase, no zero-point energy; products apart; closed-shell steps only)

{
  "reactant": "CO/C(C)=C1/NCOC1O",
  "reactions_kcal_mol": [
    {
      "product": "CO/C(C)=C(\\C=O)NCO",
      "barrier": 47.4,
      "reaction_energy": 7.2,
      "error": 0.7
    },
    {
      "product": "C=N/C(C=O)=C(\\C)OC.O",
      "barrier": 60.3,
      "reaction_energy": 12.9,
      "error": 0.7,
      "type": "loss of water"
    },
    {
      "product": "C=N/C(=C(\\C)OC)C(O)O",
      "barrier": 67.8,
      "reaction_energy": 6.7,
      "error": 0.7
    },
    {
      "product": "COC(C)/C(=C\\O)NC=O",
      "barrier": 69.7,
      "reaction_energy": -13.9,
      "error": 0.7
    },
    {
      "product": "C=C=C1NCOC1O.CO",
      "barrier": 79.6,
      "reaction_energy": 34.3,
      "error": 0.7,
      "type": "loss of methanol"
    }
  ]
}

{
  "reactant": "CC(Br)C1=CCNNC1",
  "reactions_kcal_mol": [
    {
      "product": "Br.C=CC1=CCNNC1",
      "barrier": 47.8,
      "reaction_energy": 20.1,
      "error": 0.7,
      "type": "loss of hydrogen bromide"
    },
    {
      "product": "C=C(CCN=N)C(C)Br",
      "barrier": 63.4,
      "reaction_energy": 10.7,
      "error": 0.6
    },
    {
      "product": "CC(Br)/C(C=N)=C/CN",
      "barrier": 69.5,
      "reaction_energy": -11.1,
      "error": 0.6
    },
    {
      "product": "CC(Br)C1=CCN[NH2+][CH-]1",
      "barrier": 73.8,
      "reaction_energy": 46.2,
      "error": 0.6,
      "type": "[1,2] hydrogen shift"
    },
    {
      "product": "C=NNCC(=C)C(C)Br",
      "barrier": 99.7,
      "reaction_energy": 12.8,
      "error": 2.1
    }
  ]
}